Easiest reactions found, calculated (gas phase, electronic energies; products apart; closed-shell steps only; machine-learned potential)

reaction, reaction energy, barrier (kcal/mol)
CC#C/C=N\N >> CC=C=CN=N  9 ± 1  42 ± 1
CC(C)(CP)CCl >> CC(C)(Cl)CCP  -3 ± 1  68 ± 1
CC(C)(CP)CCl >> CC1(C)CPC1.Cl  12 ± 1  74 ± 1
CC(C)(CP)CCl >> C=C(CC)CP.Cl  20 ± 1  75 ± 1
CC(C)(CP)CCl >> C=C(C)CP.CCl  25 ± 1  90 ± 2
CC(C)(CP)CCl >> CC(C)=CP.CCl  24 ± 1  105 ± 1
CC(C)(CP)CCl >> CC(C)(C=P)CCl.[H][H]  35 ± 1  107 ± 2
CC(C)(CP)CCl >> CPC(C)(C)CCl  -3 ± 1  127 ± 2
C=CCCC(=O)OC=C >> O=CCC1CCC(=O)C1  -19 ± 1  64 ± 2
C=CCCC(=O)OC=C >> C=CCC=C=O.CC=O  28 ± 1  68 ± 1
C=CCCC(=O)OC=C >> C=C.C=COC(=O)C=C  26 ± 1  71 ± 1
C=CCCC(=O)OC=C >> C=COC1(O)CC=CC1  6 ± 1  72 ± 1
C=CCCC(=O)OC=C >> C=CCC=C=O.C=CO  37 ± 1  76 ± 1
CCC1OCC1(Cl)Cl >> CCC1=C(Cl)CO1.Cl  19 ± 1  65 ± 1
CCC1OCC1(Cl)Cl >> C/C=C/C(Cl)(Cl)CO  -10 ± 1  66 ± 1
CCC1OCC1(Cl)Cl >> CCC1OC=C1Cl.Cl  22 ± 1  66 ± 1
CCC1OCC1(Cl)Cl >> C=C(Cl)Cl.CCC=O  7 ± 1  68 ± 1
CCC1OCC1(Cl)Cl >> C=O.CCC=C(Cl)Cl  13 ± 1  69 ± 1
CCC1OCC1(Cl)Cl >> OCC(Cl)(Cl)C1CC1  -3 ± 1  79 ± 1